Computed reactions and barriers (electronic energies, gas phase; relative to the pair in contact; products in contact; closed-shell steps only; from a machine-learned potential)

reactant: C[SH:1].N#[C-:2]
product: C[S-:1].N#[CH:2]
bonds: broken S1-H3; formed H3-C2
barrier: 1.1 ± 0.3 kcal/mol
reaction energy: -3.5 ± 0.3 kcal/mol

reactant: N#[C-:3].[CH3:1][SH:2]
product: N#[C:3][CH3:1].[SH-:2]
bonds: broken C1-S2; formed C1-C3
barrier: 27.9 ± 0.3 kcal/mol
reaction energy: -13.4 ± 0.3 kcal/mol


reactant: CC(=O)[O-:2].NCC[SH:1]
product: CC(=O)[OH:2].NCC[S-:1]
bonds: broken S1-H3; formed H3-O2
barrier: 2.3 ± 0.6 kcal/mol
reaction energy: +0.1 ± 0.6 kcal/mol

reactant: CC(=O)[O-:3].NC[CH2:1][SH:2]
product: CC(=O)[O:3][CH2:1]CN.[SH-:2]
bonds: broken C1-S2; formed C1-O3
barrier: 31.2 ± 0.6 kcal/mol
reaction energy: +10.2 ± 0.6 kcal/mol

reactant: CC(=O)[O-:4].N[CH2:3][CH2:1][SH:2]
product: CC(=O)[OH:4].N[CH:3]=[CH2:1].[SH-:2]
bonds: broken C1-S2, C3-H5; formed H5-O4
barrier: 39.5 ± 0.6 kcal/mol
reaction energy: +15.7 ± 0.6 kcal/mol

reactant: C[C:2]([O-])=[O:3].SCC[NH2:1]
product: C[C:2]([O-])([NH:1]CCS)[OH:3]
bonds: broken N1-H4; formed N1-C2, H4-O3
barrier: 45.4 ± 0.6 kcal/mol
reaction energy: +24.6 ± 0.6 kcal/mol


reactant: [Cl-:3].c1coc([CH2:1][SH:2])c1
product: [SH-:2].c1coc([CH2:1][Cl:3])c1
bonds: broken C1-S2; formed C1-Cl3
barrier: 36.5 ± 0.6 kcal/mol
reaction energy: +25.7 ± 0.6 kcal/mol

reactant: [Cl-:4].c1c[cH:3][c:2](C[SH:1])o1
product: C1=C[CH2:3][C:2](C[S-:1])([Cl:4])O1
bonds: broken S1-H5; formed C2-Cl4, C3-H5
barrier: 47.4 ± 0.6 kcal/mol
reaction energy: +27.0 ± 0.6 kcal/mol

reactant: SCc1cc[cH:1][o:2]1.[Cl-:3]
product: SC/C(=C/C=[CH:1]/[Cl:3])[O-:2]
bonds: broken C1-O2; formed C1-Cl3
barrier: 52.1 ± 0.6 kcal/mol
reaction energy: +26.4 ± 0.6 kcal/mol

reactant: [Cl-:4].c1c[cH:3]c([CH2:1][SH:2])o1
product: C1=C[CH:3]([Cl:4])C(=[CH2:1])O1.[SH-:2]
bonds: broken C1-S2; formed C3-Cl4
barrier: 52.4 ± 0.6 kcal/mol
reaction energy: +42.8 ± 0.6 kcal/mol

reactant: SC[c:1]1[cH:2]cc[o:3]1.[Cl-:4]
product: SC[C:1]#[C:2]/C=C\[O-:3].[ClH:4]
bonds: broken C1-O3, C2-H5; formed H5-Cl4
barrier: 69.3 ± 0.6 kcal/mol
reaction energy: +55.9 ± 0.6 kcal/mol


reactant: [Br-:3].c1ccc(C[CH2:1][SH:2])cc1
product: [SH-:2].c1ccc(C[CH2:1][Br:3])cc1
bonds: broken C1-S2; formed C1-Br3
barrier: 37.3 ± 0.7 kcal/mol
reaction energy: +27.6 ± 0.8 kcal/mol

reactant: [Br-:4].c1ccc([CH2:3][CH2:1][SH:2])cc1
product: [BrH:4].[SH-:2].c1ccc([CH:3]=[CH2:1])cc1
bonds: broken C1-S2, C3-H5; formed H5-Br4
barrier: 54.0 ± 0.7 kcal/mol
reaction energy: +45.9 ± 0.7 kcal/mol

reactant: [Br-].c1ccc([CH2:3][CH2:1][SH:2])cc1
product: [Br-].[SH2:2].c1ccc([CH:3]=[CH2:1])cc1
bonds: broken C1-S2, C3-H4; formed S2-H4
barrier: 55.1 ± 0.7 kcal/mol
reaction energy: +14.2 ± 0.7 kcal/mol


reactant: C[N:3]([CH2:1][SH:2])[CH3:4].[Br-:5]
product: C[N:3]=[CH2:1].[CH3:4][Br:5].[SH-:2]
bonds: broken C1-S2, N3-C4; formed C4-Br5
barrier: 60.3 ± 0.4 kcal/mol
reaction energy: +42.2 ± 0.5 kcal/mol


reactant: CC(=O)[O-:2].Clc1ccc(C[SH:1])cc1
product: CC(=O)[OH:2].Clc1ccc(C[S-:1])cc1
bonds: broken S1-H3; formed H3-O2
barrier: 4.0 ± 0.9 kcal/mol
reaction energy: +1.3 ± 0.9 kcal/mol

reactant: CC(=O)[O-:3].Clc1ccc([CH2:1][SH:2])cc1
product: CC(=O)[O:3][CH2:1]c1ccc(Cl)cc1.[SH-:2]
bonds: broken C1-S2; formed C1-O3
barrier: 33.8 ± 0.9 kcal/mol
reaction energy: +15.1 ± 0.9 kcal/mol